Isomers by computed energy, kcal/mol (electronic energies, gas phase; best shapes found; ±0.7 kcal/mol)

| isomer | energy |
|---|---|
| CN[C@@H](C)C(=O)C(=O)[C@@H](C)N | 0 |
| CC(N)C1=C([O-])[NH+](C)C(C)O1 | 24 |
| CN[C@@H](C)OC(=C=O)[C@@H](C)N | 27 |

---

| isomer | energy |
|---|---|
| C=C/C=C(\C=O)N(C)C | 0 |
| CN(C)C1=COCC=C1 | 1 |
| CN(C)[C@@]12C=CC[C@@H]1O2 | 6 |
| C/C=C\C(=C=O)N(C)C | 8 |
| CN(C)C1=CO[C@@H]2C[C@H]12 | 12 |
| CN(C)C1(C=O)C=CC1 | 15 |

---

| isomer | energy |
|---|---|
| C=C(S)/C=N/CC | 0 |
| CCN1C[C@@H]2S[C@@H]21 | 18 |
| CCN1C=C(S)C1 | 23 |

---

| isomer | energy |
|---|---|
| N#CCC1=CCCOC1=O | 0 |
| C=C/C=C(/CC#N)C(=O)O | 7 |
| C/C=C\C(=C/C#N)C(=O)O | 7 |
| C=C/C=C1/CC(=N)OC1=O | 7 |
| C=C(/C=C\CC#N)C(=O)O | 10 |
| N#CCC1=C(O)OCC=C1 | 20 |
| N#CCC(=C=O)/C=C\CO | 39 |